Isomers by computed energy, kcal/mol (gas phase, no zero-point energy; best shapes found; machine-learned potential, ±0.4 kcal/mol)

CC1(C)CCC(=O)OC1  0.0
CC1(C)CC=C(O)OC1  16.8
CC(C)(C=O)CCC=O  20.3
CC(C)(CO)CC=C=O  31.3

C=NC[N+](C)(C)C  0.0
C=[N+](C)CN(C)C  4.7
CN1C[N+](C)(C)C1  12.1

C=C(C)C(=C)C(C)(C)C  0.0
CC(=C1CC1)C(C)(C)C  15.2
CC(C)(C)C1CC12CC2  19.9

CC1=C(S)OCN1C  0.0
CC(=C=S)N(C)CO  13.1
C=[N+](CO)/C(C)=C/[S-]  20.1

C=C1CCC(=N)C1(C)O  0.0
CC1=C(C)C(NO)=CC1  33.5
C=C1CCC(NO)=C1C  33.8

C/C(=C\C=O)C1CC1  0.0
C/C(=C/C=O)C1CC1  0.8
CC1(C2CC2)C=CO1  24.1